Easiest reactions found, calculated (electronic energies, gas phase; products apart; closed-shell steps only; machine-learned potential)

Reactions of C=COC(=O)Cc1ccccc1
1. O=C1CC2=C[C@@H]3C=C[C@H]2C[C@@H]3O1; activation energy 64.2 ± 0.5 kcal/mol, reaction energy 41.1 ± 0.5 kcal/mol
2. CC=O.O=C=Cc1ccccc1; activation energy 66.0 ± 0.5 kcal/mol, reaction energy 24.2 ± 0.5 kcal/mol  (loss of acetaldehyde)
3. C=COC(=O)[C@@H]1[C@@H]2C=CC=C[C@@H]21; activation energy 80.1 ± 2.2 kcal/mol, reaction energy 37.9 ± 0.5 kcal/mol